Calculated reactions (gas phase, no zero-point energy; reactants and products apart; from a machine-learned potential)

reactant: C#C[Si](C)(C)[CH:1]([SH:2])[Br:3]
product: C#C[Si](C)(C)[CH-:1][SH+:2][Br:3]
bonds: broken C1–Br3; formed S2–Br3
barrier: 39.4 ± 0.6 kcal/mol
reaction energy: 24.6 ± 0.6 kcal/mol

reactant: C#C[Si](C)(C)[CH:1]([SH:2])[Br:3]
product: C#C[Si](C)(C)[CH:1]=[S:2].[BrH:3]
bonds: broken C1–Br3, S2–H4; formed Br3–H4
barrier: 39.5 ± 0.6 kcal/mol
reaction energy: 22.1 ± 0.6 kcal/mol

reactant: C#C[Si:1](C)([CH3:2])[CH:3](S)[Br:4]
product: C#C[Si@@:1](C)([C@@H:3](S)[CH3:2])[Br:4]
bonds: broken Si1–C2, C3–Br4; formed Si1–Br4, C2–C3
barrier: 45.7 ± 0.6 kcal/mol
reaction energy: -26.1 ± 0.6 kcal/mol

reactant: C#C[Si:1](C)([CH3:2])[CH:3](S)[Br:4]
product: C#C[Si@:1](C)([C@@H:3](S)[CH3:2])[Br:4]
bonds: broken Si1–C2, C3–Br4; formed Si1–Br4, C2–C3
barrier: 47.5 ± 0.6 kcal/mol
reaction energy: -25.9 ± 0.6 kcal/mol

reactant: C[Si](C)(C(Br)[SH:3])[C:2]#[CH:1]
product: C[Si]1(C)C(Br)[S:3][CH:1]=[CH:2]1
bonds: broken S3–H4; formed C1–S3, C2–H4
barrier: 57.3 ± 2.1 kcal/mol
reaction energy: -25.9 ± 0.6 kcal/mol

* * *

reactant: C1C[CH:1]=[N:2]S1.FC1=[CH:3]SC[CH2:4]1
product: FC1=[CH:4]CS[C@H:3]1[C@H:1]1CCS[NH:2]1
bonds: broken C4–H5; formed C1–C3, N2–H5
barrier: 35.3 ± 0.8 kcal/mol
reaction energy: -16.9 ± 0.8 kcal/mol

reactant: C1=[N:1]SC[CH2:2]1.F[C:3]1=[CH:4]SCC1
product: F[C@H:3]1CCS[C@@H:4]1[N:1]1C=[CH:2]CS1
bonds: broken C2–H5; formed N1–C4, H5–C3
barrier: 37.0 ± 0.8 kcal/mol
reaction energy: -13.1 ± 0.8 kcal/mol

reactant: C1C[CH:1]=[N:2]S1.FC1=[CH:3]SC[CH2:4]1
product: FC1=[CH:4]CS[C@@H:3]1[C@H:1]1CCS[NH:2]1
bonds: broken C4–H5; formed C1–C3, N2–H5
barrier: 39.0 ± 0.8 kcal/mol
reaction energy: -16.8 ± 0.8 kcal/mol

reactant: C1=[N:1]SC[CH2:2]1.F[C:3]1=[CH:4]SCC1
product: F[C:3]1([N:1]2C=[CH:2]CS2)CCS[CH2:4]1
bonds: broken C2–H5; formed N1–C3, H5–C4
barrier: 41.0 ± 0.8 kcal/mol
reaction energy: -16.9 ± 0.8 kcal/mol

reactant: C1C[CH:1]=[N:2]S1.FC1=[CH:3]SC[CH2:4]1
product: FC1=[CH:4]CS[CH:3]1[N:2]1SCC[CH2:1]1
bonds: broken C4–H5; formed C1–H5, N2–C3
barrier: 41.8 ± 0.8 kcal/mol
reaction energy: -10.3 ± 0.8 kcal/mol

* * *

reactant: BrC#C[C:2]1([Cl:1])C=[CH:3]1
product: BrC#C[C:2]1=C[CH:3]1[Cl:1]
bonds: broken Cl1–C2; formed Cl1–C3
barrier: 30.7 ± 0.5 kcal/mol
reaction energy: -5.1 ± 0.5 kcal/mol

reactant: Cl[C:1]1(C#CBr)[CH:2]=[CH:3]1
product: Cl[CH:1](C#CBr)[C:2]#[CH:3]
bonds: broken C1–C3, C2–H4; formed C1–H4
barrier: 58.5 ± 0.5 kcal/mol
reaction energy: -9.4 ± 0.5 kcal/mol